Lowest calculated barriers found (gas phase, electronic energies; reactants and products apart; machine-learned potential)

Start: CS.NC1CN1

| product | barrier (kJ/mol) | reaction energy (kJ/mol) | kind |
|---|---|---|---|
| CNC=N.CS | 178 ± 2 | -87 ± 2 |  |
| NC(N)CCS | 352 ± 9 | -154 ± 2 |  |

Start: C=P(C)(C)C.OCC1CN1

| product | barrier (kJ/mol) | reaction energy (kJ/mol) | kind |
|---|---|---|---|
| CP(C)(C)(C)OCC1CN1 | 12 ± 3 | -82 ± 3 | addition |

Start: BC.NC1CN1

| product | barrier (kJ/mol) | reaction energy (kJ/mol) | kind |
|---|---|---|---|
| B[C@H]1N[C@@H]1N.C | 120 ± 2 | -29 ± 2 |  |

Start: CC1CN1

| product | barrier (kJ/mol) | reaction energy (kJ/mol) | kind |
|---|---|---|---|
| C=[NH+][CH-]C | 197 ± 1 | 83 ± 1 | ring opening |
| CCC=N | 259 ± 8 | -69 ± 1 |  |
| C/C=C/N | 266 ± 1 | -60 ± 1 |  |
| C/C=N/C | 280 ± 1 | -52 ± 1 |  |
| C=CCN | 289 ± 1 | -34 ± 1 |  |
| C=C.C=N | 366 ± 1 | 63 ± 1 | loss of ethylene |
| C.C1=NC1 | 423 ± 8 | 124 ± 1 | loss of methane |